Calculated relative energies of isomers, kJ/mol (gas phase, no zero-point energy; best shapes found; machine-learned potential)

| isomer | energy |
|---|---|
| CC(ON)C(C)(C)C=O | 0 |
| C[C@H](CC=O)[C@@H](C)ON | 3 ± 3 |
| C/C(O)=C(/C)C(C)ON | 17 ± 3 |
| C=C([C@@H](C)O)[C@@H](C)ON | 43 ± 3 |
| C[C@@H](ON)[C@]1(C)C[C@H]1O | 75 ± 3 |

---

| isomer | energy |
|---|---|
| CC1=C(N=O)C=NC1O | 0 |
| CC1=CN=CC1(O)N=O | 17 ± 9 |
| CC1(O)C=NC=C1N=O | 22 ± 9 |
| CC1(N=O)C=NC=C1O | 27 ± 9 |
| C#[N+][CH-]/C(N=O)=C(/C)O | 158 ± 9 |

---

| isomer | energy |
|---|---|
| C/C(C=C=S)=C/N | 0 |
| C=C1SC1(C)C=N | 14 ± 2 |
| CC1(C=N)CC1=S | 64 ± 2 |

---

| isomer | energy |
|---|---|
| CCC(O)(CN)SS | 0 |
| CCC(S)(CN)SO | 60 ± 2 |
| CCC(S)(CN)[SH]=O | 108 ± 2 |

---

| isomer | energy |
|---|---|
| COP(=O)(OC)C1CCCO1 | 0 |
| COP(=O)(/C=C\CCO)OC | 38 ± 3 |
| COP12(OC)OCCCC1O2 | 127 ± 3 |
| COP(O)(OC)=C1CCCO1 | 215 ± 3 |
| COP1(O)(OC)C2COC1C2 | 238 ± 4 |
| COP1(O)(OC)C2CCOC21 | 263 ± 3 |

---

| isomer | energy |
|---|---|
| N#CCCCC(Br)C(F)F | 0 |
| N#CCCC(CBr)C(F)F | 2 ± 3 |
| N#CCCCCC(F)(F)Br | 2 ± 3 |
| N=C1CCCC1(Br)C(F)F | 10 ± 3 |
| N=C=CCCC(Br)C(F)F | 113 ± 3 |